[R]C(CN)CCO (loss of ammonia): computed barriers for 8 substituents R (electronic energies, gas phase; closed-shell steps only; lowest routes found; from a machine-learned potential, ±0.03 eV)

R = formyl: NCC(C=O)CCO → C=C(C=O)CCO.N

barrier, eV
NCC(C=O)CCO → C=C(C=O)CCO.N: 2.18
NCC([SiH3])CCO → C=C([SiH3])CCO.N: 2.78
NCC(CCO)C(F)F → C=C(CCO)C(F)F.N: 2.81
C[Si](C)(C)C(CN)CCO → C=C(CCO)[Si](C)(C)C.N: 2.85
NCC(CCO)C1CC1 → C=C(CCO)C1CC1.N: 3.00
NCC(CCl)CCO → C=C(CCl)CCO.N: 3.01
NCCCCO → C=CCCO.N: 3.01
NCC(CCO)CCO → C=C(CCO)CCO.N: 3.26